Easiest reactions found, calculated (gas phase, electronic energies; relative to separate molecules)

product, reaction energy, barrier (kcal/mol)

# C/C(BN)=C/N.C1NO[C@H]2O[C@@H]12
C/C(=C/N)B(N)OC1CNOC1	-63.1 ± 0.8	31.3 ± 0.9

* * *

# C=C=C(C)[C@H]1[C@H](C)[C@H]1Cl
C#C/C(C)=C\C(C)CCl	-9.2 ± 0.6	55.0 ± 2.1